Calculated barriers (gas phase, electronic energies; relative to separate molecules; closed-shell steps only; machine-learned potential)

Start: FC1CO1.P
* CC(F)OP, Ea = 63.6 ± 2.0 kcal/mol

Start: CC1CO1.P
* CC1C[PH3]O1, Ea = 52.9 ± 0.3 kcal/mol
* CC(P)CO, Ea = 56.5 ± 2.0 kcal/mol

Start: CS(=O)(=O)C1CO1.P
* CS(=O)(O)(P)C1CO1, Ea = 56.0 ± 0.6 kcal/mol
* CC(OP)S(C)(=O)=O, Ea = 61.6 ± 2.1 kcal/mol
* C[SH](=O)(OP)C1CO1, Ea = 74.0 ± 0.6 kcal/mol
* C.O=S(=O)(P)C1CO1, Ea = 80.1 ± 2.1 kcal/mol

Start: C1O[C@H]1[C@H]1CO1.P
* O[C@H](CP)[C@H]1CO1, Ea = 61.0 ± 2.1 kcal/mol

Start: C[Si](C)(C)C1CO1.P
* C[Si](C)(C)C1CO[PH3]1, Ea = 50.8 ± 0.6 kcal/mol
* CC1CO[PH3][Si]1(C)C, Ea = 57.1 ± 0.6 kcal/mol
* C[Si](C)(C)C(=[PH3])CO, Ea = 67.4 ± 0.6 kcal/mol

Start: C1CO1.P
* C1C[PH3]O1, Ea = 53.9 ± 0.3 kcal/mol
* PC1CO1.[H][H], Ea = 91.6 ± 2.0 kcal/mol

Start: O=C(O)CC1CO1.P
* OC(O)(P)CC1CO1, Ea = 55.7 ± 0.6 kcal/mol
* O[C@H](C[C@@H]1CO1)OP, Ea = 66.8 ± 0.6 kcal/mol
* O[C@H](C[C@H]1CO1)OP, Ea = 68.4 ± 0.6 kcal/mol
* O=CCC1CO1.OP, Ea = 74.3 ± 0.6 kcal/mol

Start: C1CO1.O=P(O)(O)O
* OP1(O)(O)OCCO1, Ea = 46.3 ± 0.6 kcal/mol
* OP(O)(O)(O)C1CO1, Ea = 64.6 ± 0.6 kcal/mol
* OP1(O)(O)COCO1, Ea = 76.3 ± 0.6 kcal/mol

Start: CC1CO1.O=P(O)(O)O
* CC(CO)OP(=O)(O)O, Ea = 31.8 ± 0.7 kcal/mol
* CC1COP(O)(O)(O)O1, Ea = 34.3 ± 0.6 kcal/mol
* CC(O)COP(=O)(O)O, Ea = 52.8 ± 0.6 kcal/mol
* OP(O)(O)(O)CC1CO1, Ea = 54.4 ± 0.6 kcal/mol
* C[C@H]1O[C@H]1P(=O)(O)O.O, Ea = 79.9 ± 0.6 kcal/mol

Start: O=CC1CO1.c1cc[nH]c1
* O[C@H]([C@H]1C=CN=C1)[C@@H]1CO1, Ea = 37.4 ± 0.7 kcal/mol
* O[C@H]([C@@H]1C=CN=C1)[C@H]1CO1, Ea = 39.7 ± 0.7 kcal/mol
* O[C@H]([C@@H]1CO1)n1cccc1, Ea = 47.5 ± 0.7 kcal/mol
* O=C([C@H]1C=CCN1)[C@@H]1CO1, Ea = 48.5 ± 0.7 kcal/mol
* C1=CNC(O/C=C2\CO2)C1, Ea = 55.2 ± 0.7 kcal/mol
* O=C[C@]1([C@@H]2C=CCN2)CO1, Ea = 59.0 ± 0.7 kcal/mol
* O=C[C@H]1O[C@H]1[C@@H]1C=CCN1, Ea = 66.3 ± 0.7 kcal/mol
* O=C[C@H]1OC[C@H]2C=C[C@@H]1N2, Ea = 67.8 ± 0.7 kcal/mol
* C1=C[C@H](OC[C@H]2CO2)C=N1, Ea = 70.6 ± 0.8 kcal/mol

Start: O=C(O)CC1CO1.c1cc[nH]c1
* O=C(C[C@H]1CO1)O[C@@H]1CC=CN1, Ea = 32.7 ± 0.8 kcal/mol
* O=C(C[C@H]1CO1)O[C@@H]1C=CNC1, Ea = 36.0 ± 0.8 kcal/mol
* O/C(=C\[C@H]1CO1)O[C@@H]1CC=CN1, Ea = 50.1 ± 0.8 kcal/mol
* O.O=C(CC1CO1)n1cccc1, Ea = 54.4 ± 0.8 kcal/mol
* OC(O)(CC1CO1)n1cccc1, Ea = 56.9 ± 0.9 kcal/mol
* O=C(O)C[C@H]1O[C@H]1[C@@H]1C=CCN1, Ea = 64.6 ± 0.8 kcal/mol
* O=C(O)C[C@]1([C@@H]2C=CCN2)CO1, Ea = 64.8 ± 0.8 kcal/mol

Start: Cc1ccc(C2CO2)cc1.c1cc[nH]c1
* CC1=C[C@H]2C([C@@H]3CO3)=C[C@@H]1[C@@H]1NC=C[C@@H]12, Ea = 44.8 ± 1.1 kcal/mol
* C[C@]12C=CC([C@@H]3CO3)=C[C@H]1[C@H]1C=C[C@@H]2N1, Ea = 47.6 ± 1.1 kcal/mol
* CC1=CC=C([C@H]2CO2)[C@@H]([C@H]2C=CN=C2)C1, Ea = 61.9 ± 1.1 kcal/mol